Loss of isocyanic acid, calculated (electronic energies, gas phase; products apart; closed-shell steps only; from a machine-learned potential, ±0.6 kcal/mol)

(barrier, reaction energy; kcal/mol)
CCCP(N)SC(N)=O → CCCP(N)S.N=C=O: 52.0, +17.8
C=CCC(=O)CC(N)=O → C=CCC(=C)O.N=C=O: 45.9, +27.4
C=CCC(=O)CC(N)=O → C=CCC(C)=O.N=C=O: 85.3, +16.4
N=NCCSCC(N)=O → CSCCN=N.N=C=O: 91.5, +18.2